Computed reactions, easiest found (electronic energies, gas phase; relative to separate molecules; machine-learned potential, ±0.03 eV)

# B1N=C=CNO1.[BH2-]1[SH+]C12CO2

| product | reaction energy (eV) | barrier (eV) | kind |
|---|---|---|---|
| [BH-]1=NC([S+]2[BH2-]C23CO3)C=[NH+]O1 | -1.31 | 0.37 | addition |